Lowest calculated barriers found (gas phase, no zero-point energy; products apart; closed-shell steps only; machine-learned potential)

Start: C/C=C/C(Br)(CCC)OC

| product | barrier (kJ/mol) | reaction energy (kJ/mol) | kind |
|---|---|---|---|
| C=O.CC/C=C(\Br)CCC | 215 ± 3 | 55 ± 3 | loss of formaldehyde |
| C=O.CC/C=C(/Br)CCC | 227 ± 3 | 61 ± 3 | loss of formaldehyde |
| C=CC.CC/C=C(\Br)OC | 267 ± 3 | 120 ± 3 | loss of propene |
| CC[C@@H]1[C@@H](C)C[C@@]1(Br)OC | 418 ± 3 | -4 ± 3 |  |

* * *

Start: COC1=CCP1

| product | barrier (kJ/mol) | reaction energy (kJ/mol) | kind |
|---|---|---|---|
| C=CC(=P)OC | 116 ± 2 | -8 ± 2 | ring opening |
| CO[C@@H]1[C@H]2CP21 | 227 ± 9 | 26 ± 2 |  |
| COC1=PCC1 | 257 ± 2 | -32 ± 2 |  |

* * *

Start: C[C@@H]1N[C@](O)(F)N(N)[C@@H]1S

| product | barrier (kJ/mol) | reaction energy (kJ/mol) | kind |
|---|---|---|---|
| C[C@@H]1NC(=O)N(N)[C@@H]1S.F | 62 ± 3 | -47 ± 3 | loss of hydrogen fluoride |
| CC1NC(O)(F)[NH+](N)C1[S-] | 147 ± 3 | 84 ± 3 | [1,3] hydrogen shift |
| C[C@@H]1N=C(F)N(N)[C@@H]1S.O | 220 ± 3 | 69 ± 3 | loss of water |
| C[C@H](N)[C@@H](S)N(N)C(=O)F | 270 ± 3 | -20 ± 3 |  |

* * *

Start: CC(S)(CO)C1CC1

| product | barrier (kJ/mol) | reaction energy (kJ/mol) | kind |
|---|---|---|---|
| C/C(=C\O)C1CC1.S | 273 ± 2 | 76 ± 2 | loss of hydrogen sulfide |
| C=C(CO)C1CC1.S | 295 ± 3 | 96 ± 2 | loss of hydrogen sulfide |
| CC(=S)C1CC1.CO | 332 ± 2 | 81 ± 2 | loss of methanol |